Loss of carbon dioxide, calculated barrier (electronic energies, gas phase; closed-shell steps only; from a machine-learned potential, ±0.7 kcal/mol)

(barrier; kcal/mol)
- O=C(O)CC(=O)OCS → C=C(O)OCS.O=C=O: 33.5
- CS(=O)COC(=O)CC(=O)O → C=C(O)OCS(C)=O.O=C=O: 36.1
- O=C(O)Cc1ccc(C(F)F)o1 → C=C1CC=C(C(F)F)O1.O=C=O: 46.2
- C=Cc1ccc(C(=O)O)o1 → C=Cc1ccco1.O=C=O: 66.9
- NCCC(=O)OCCC(=O)O → CCOC(=O)CCN.O=C=O: 76.4
- O=C(O)COC(=O)CCF → COC(=O)CCF.O=C=O: 81.2